[R]c1ccccn1 with ozone (cycloaddition): calculated barriers against R (gas phase, no zero-point energy; relative to separate molecules; lowest routes found; from a machine-learned potential, ±0.9 kcal/mol)

R = 2-furyl: O=[O+][O-].c1ccc(-c2ccco2)nc1 → C1=C[C@H]2OOO[C@H]2N=C1c1ccco1

| R | barrier (kcal/mol) | reaction energy (kcal/mol) |
|---|---|---|
| isopropenyl | 11.4 | -26.2 |
| 2-furyl | 11.6 | -24.6 |
| 2-oxopropyl | 12.3 | -25.7 |
| bromo | 12.6 | -25.8 |
| 4-aminophenyl | 13.0 | -25.7 |
| 2-hydroxyethyl | 15.2 | -25.1 |
| methylsulfinyl | 16.0 | -22.9 |